Isomers, calculated energies in kcal/mol (electronic energies, gas phase; best shapes found; from a machine-learned potential, ±0.6 kcal/mol)

isomer,energy
CS/C(C)=C(\O)CC(C)S,0
CO[C@]1([C@@H](C)S)C[C@@H](C)S1,10
CO/C(CC(C)S)=C(/C)S,14

isomer,energy
O[C@H]1COC[C@@]1(O)CF,0
COCC(O)C(=O)CF,7
COC/C(O)=C(\O)CF,15
COCC(O)/C(O)=C\F,18
COC[C@H]1O[C@]1(O)CF,26